Computed reactions and their energies (gas phase, electronic energies; products apart; ±2 kJ/mol)

{"reactant": "COC1=NCCC1Cl", "reactions_kj_mol": [{"product": "COC1=CCC=N1.Cl", "reaction_energy": 91, "type": "loss of hydrogen chloride"}, {"product": "COC1=NCC=C1.Cl", "reaction_energy": 54, "type": "loss of hydrogen chloride"}, {"product": "CN1CCC(Cl)C1=O", "reaction_energy": -79, "type": "[1,3] shift of a group"}, {"product": "COC1=NCC(Cl)C1", "reaction_energy": -7}, {"product": "C=CC(Cl)(N=C)OC", "reaction_energy": 128}, {"product": "C=N/C(OC)=C(\\C)Cl", "reaction_energy": 116}, {"product": "C=NC(OC)C(=C)Cl", "reaction_energy": 140}]}

{"reactant": "C=C=CC(CC)OC", "reactions_kj_mol": [{"product": "C=C/C=C\\CC.C=O", "reaction_energy": -9, "type": "loss of formaldehyde"}]}